Isomers, calculated energies in kcal/mol (gas phase, electronic energies; best shapes found; ±0.5 kcal/mol)

| isomer | energy |
|---|---|
| C=CCNC(=O)Cl | 0.0 |
| Cl[C@@]12C[C@@H](CN1)O2 | 33.0 |
| NCC1C=C(Cl)O1 | 41.5 |
| [O-]C1C[NH+]=C(Cl)C1 | 55.3 |

| isomer | energy |
|---|---|
| N/C=C1\CC1F | 0.0 |
| N[C@H]1[C@@H]2[C@H](F)[C@@H]12 | 6.1 |
| [NH3+][C@H]1[C-]2[C@H]1[C@H]2F | 67.7 |